Computed reactions, easiest found (gas phase, no zero-point energy; reactants and products apart; closed-shell steps only; machine-learned potential)

{"reactant": "CCC[C@H]1C[C@@H](O)[C@@]1(N)C#N", "reactions_kj_mol": [{"product": "CCCC(CC=O)C(N)=C=N", "barrier": 169, "reaction_energy": 86, "error": 3}, {"product": "CCC[C@@H](CC=O)[C@H](N)C#N", "barrier": 339, "reaction_energy": -27, "error": 3}, {"product": "CCC[C@@H](C)[C@](N)(C#N)C=O", "barrier": 347, "reaction_energy": -22, "error": 3}]}

{"reactant": "CNC(O)[SiH3].O=C=C1CNC1", "reactions_kj_mol": [{"product": "CNC([SiH3])OC(O)=C1CNC1", "barrier": 124, "reaction_energy": -65, "error": 3, "type": "addition"}, {"product": "CNC([SiH3])OC(=O)C1CNC1", "barrier": 162, "reaction_energy": -200, "error": 3, "type": "addition"}]}

{"reactant": "COCC(=O)[C@]1(O)C[C@H]1C", "reactions_kj_mol": [{"product": "C=C(O)[C@]1(O)C[C@H]1C.C=O", "barrier": 263, "reaction_energy": 87, "error": 2, "type": "loss of formaldehyde"}, {"product": "C/C=C/C(O)=C(\\O)COC", "barrier": 275, "reaction_energy": 6, "error": 2}, {"product": "CCCC(=O)C(=O)COC", "barrier": 315, "reaction_energy": -52, "error": 2}, {"product": "COCC(=O)C1=CC1C.O", "barrier": 362, "reaction_energy": 177, "error": 2, "type": "loss of water"}, {"product": "CC1CC1=O.COCC=O", "barrier": 440, "reaction_energy": 154, "error": 2}]}

{"reactant": "C=C1COC(N)=N1", "reactions_kj_mol": [{"product": "NC(=O)N=C1CC1", "barrier": 199, "reaction_energy": 80, "error": 2, "type": "[1,5] shift of a group"}, {"product": "C=C1COC(=N)N1", "barrier": 232, "reaction_energy": 13, "error": 2, "type": "[1,3] hydrogen shift"}, {"product": "C=C(CO)N=C=N", "barrier": 287, "reaction_energy": 99, "error": 2}]}

{"reactant": "O=C=C1O[C@]2(Br)O[C@H]12", "reactions_kj_mol": [{"product": "O=C=CC(=O)Br.[C-]#[O+]", "barrier": 36, "reaction_energy": -334, "error": 2, "type": "loss of carbon monoxide"}]}

{"reactant": "C=N/C(C)=C(\\N)Br", "reactions_kj_mol": [{"product": "C=[NH+][C-](C)C(=N)Br", "barrier": 104, "reaction_energy": 52, "error": 2, "type": "[1,4] hydrogen shift"}, {"product": "C/N=C(/C)C(=N)Br", "barrier": 149, "reaction_energy": -8, "error": 2, "type": "[1,5] hydrogen shift"}, {"product": "Br.C=NC(C)=C=N", "barrier": 180, "reaction_energy": 132, "error": 2, "type": "loss of hydrogen bromide"}, {"product": "CC1=NCC1(N)Br", "barrier": 191, "reaction_energy": 21, "error": 2, "type": "ring closure (ring of 4)"}, {"product": "C=C(NC)C(=N)Br", "barrier": 267, "reaction_energy": -15, "error": 2}]}

{"reactant": "C#CCC1(Cl)CC1", "reactions_kj_mol": [{"product": "C#CCC(=C)CCl", "barrier": 248, "reaction_energy": -28, "error": 9}, {"product": "C#CC=C1CC1.Cl", "barrier": 280, "reaction_energy": 110, "error": 2, "type": "loss of hydrogen chloride"}, {"product": "C#CC/C(Cl)=C\\C", "barrier": 284, "reaction_energy": -26, "error": 9}, {"product": "C#C/C=C(\\Cl)CC", "barrier": 307, "reaction_energy": -46, "error": 9}, {"product": "C#CCC1=CC1.Cl", "barrier": 314, "reaction_energy": 182, "error": 2, "type": "loss of hydrogen chloride"}, {"product": "C=C=C.ClC1=CC1", "barrier": 321, "reaction_energy": 221, "error": 2}]}

{"reactant": "NC1=CNCCC1F", "reactions_kj_mol": [{"product": "NC1=CCCNC1F", "barrier": 199, "reaction_energy": -17, "error": 2, "type": "[1,3] shift of a group"}, {"product": "C=N/C=C(/N)C(C)F", "barrier": 445, "reaction_energy": 53, "error": 3}, {"product": "N=C=CNCCCF", "barrier": 504, "reaction_energy": 148, "error": 2}]}

{"reactant": "C/C(=C1\\CP1)C(O)S", "reactions_kj_mol": [{"product": "C=C(PS)/C(C)=C\\O", "barrier": 143, "reaction_energy": -87, "error": 2}, {"product": "C/C(C=S)=C1\\CP1.O", "barrier": 163, "reaction_energy": 27, "error": 2, "type": "loss of water"}, {"product": "C/C(C=O)=C1\\CP1.S", "barrier": 169, "reaction_energy": 30, "error": 2, "type": "loss of hydrogen sulfide"}, {"product": "C/C(=C/O)C1=PC1.S", "barrier": 174, "reaction_energy": 51, "error": 2, "type": "loss of hydrogen sulfide"}, {"product": "C[C@]1([C@H]2CP2)S[C@H]1O", "barrier": 188, "reaction_energy": -44, "error": 2}, {"product": "C=C(C(C)=P)C(O)S", "barrier": 249, "reaction_energy": -19, "error": 3}]}

{"reactant": "C=C(OC)/C(Br)=C(/C)CC", "reactions_kj_mol": [{"product": "C/C=C(C)\\C(Br)=C(/C)OC", "barrier": 175, "reaction_energy": 1, "error": 3, "type": "[1,5] hydrogen shift"}]}

{"reactant": "C=CC1(C)C=C1.COC1SS1", "reactions_kj_mol": [{"product": "C=C/C(C)=C/[C@@H]1S[C@@H](OC)S1", "barrier": 204, "reaction_energy": -227, "error": 9}, {"product": "COC1(CCC2(C)C=C2)SS1", "barrier": 331, "reaction_energy": -122, "error": 3, "type": "addition"}]}

{"reactant": "CCN(N)C(=O)SS", "reactions_kj_mol": [{"product": "CCN(N)C(O)=S=S", "barrier": 38, "reaction_energy": 30, "error": 2, "type": "[1,4] hydrogen shift"}, {"product": "CCN1[NH+]=[SH](S)=C1[O-]", "barrier": 255, "reaction_energy": 219, "error": 3}, {"product": "C=C.N/N=C(\\O)SS", "barrier": 275, "reaction_energy": 151, "error": 2, "type": "loss of ethylene"}, {"product": "C/C=N/C(=O)SS.N", "barrier": 307, "reaction_energy": -16, "error": 2, "type": "loss of ammonia"}, {"product": "C=C.NNC(=O)SS", "barrier": 358, "reaction_energy": 97, "error": 2, "type": "loss of ethylene"}]}